Computed reactions, easiest found (gas phase, electronic energies; relative to separate molecules; from a machine-learned potential)

reaction, barrier, reaction energy (kJ/mol)
C/C(C(=O)F)=[N+](\C)S[O-].O=C(Br)NON1OO1 -> CN1SO[C@](Br)(NON2OO2)O[C@]1(C)C(=O)F | 74 ± 5 | -48 ± 5
C=C(N)C1=CC(C)CC=N1 -> C=C/N=C(\C=C\C)C(=C)N | 210 ± 3 | +76 ± 3
C=C(N)C1=CC(C)CC=N1 -> C=C([NH-])C1=[N+]=CCC(C)C1 | 274 ± 9 | +187 ± 9
C=C(N)C1=CC(C)CC=N1 -> C=C(N)C1=NCC[C@H]2C[C@@H]12 | 279 ± 3 | +29 ± 3
C=C(N)C1=CC(C)CC=N1 -> C[C@H]1C=C2N3[C@@H](C1)C[C@@]23N | 324 ± 3 | +203 ± 3